Calculated reactions, lowest barriers found (electronic energies, gas phase; reactants and products apart; closed-shell steps only; machine-learned potential)

Reactions of COC1OC1=S.O=CC1CC1=O
1. CO[C@H]1O[C@@H]1SOC1=C[C@@H]1C=O; barrier 252 ± 4 kJ/mol; ΔE 90 ± 4 kJ/mol

---

Reactions of C/C=C(/OC)C(C)(C)S
1. CCC1(OC)SC1(C)C; barrier 180 ± 3 kJ/mol; ΔE -38 ± 3 kJ/mol
2. C=CC(OC)=C(C)C.S; barrier 228 ± 3 kJ/mol; ΔE 69 ± 3 kJ/mol
3. C=C(C)/C(=C\C)OC.S; barrier 253 ± 9 kJ/mol; ΔE 68 ± 3 kJ/mol
4. CC#CC(C)(C)S.CO; barrier 325 ± 3 kJ/mol; ΔE 110 ± 3 kJ/mol

---

Reactions of C/C=C1/CCOC1(C)CS
1. C=C(CS)/C(=C\C)CCO; barrier 290 ± 3 kJ/mol; ΔE 54 ± 3 kJ/mol
2. C/C=C1/CCOC1C.C=S; barrier 323 ± 3 kJ/mol; ΔE 125 ± 3 kJ/mol
3. C.C=CC1=C(CS)OCC1; barrier 336 ± 3 kJ/mol; ΔE 63 ± 3 kJ/mol
4. CC/C(CC=O)=C(\C)CS; barrier 337 ± 3 kJ/mol; ΔE 13 ± 3 kJ/mol
5. C/C=C1/CCOC1(S)CC; barrier 345 ± 3 kJ/mol; ΔE -2 ± 3 kJ/mol